Isomers by computed energy, kcal/mol (gas phase, electronic energies; best shapes found; ±0.6 kcal/mol)

| isomer | energy |
|---|---|
| CC1=NCNC1Cl | 0.0 |
| CC1NCN=C1Cl | 5.2 |
| C=NC(C)(Cl)C=N | 18.5 |

| isomer | energy |
|---|---|
| NC(=S)CCC(=O)CO | 0.0 |
| N[C@@]12CC[C@@](O)(CO1)S2 | 7.6 |
| NC1(S)CCC(=O)CO1 | 8.3 |
| N=C(S)CCC(=O)CO | 13.0 |
| NC1(S)CCC(O)=CO1 | 16.7 |
| NC1(S)CC=C(O)CO1 | 16.9 |
| [NH3+]C1([S-])CCC(=O)CO1 | 26.5 |